Lowest calculated barriers found (gas phase, electronic energies; reactants and products apart; closed-shell steps only; from a machine-learned potential)

Start: FCCCCBr
→ Br.C=CCCF: barrier 59.7 ± 0.5 kcal/mol; energy change 21.9 ± 0.5 kcal/mol  (loss of hydrogen bromide)
→ C=CCCBr.F: barrier 62.4 ± 0.4 kcal/mol; energy change 13.6 ± 0.4 kcal/mol  (loss of hydrogen fluoride)
→ CC(Br)CCF: barrier 71.6 ± 0.4 kcal/mol; energy change -1.2 ± 0.4 kcal/mol
→ BrCC1CC1.F: barrier 88.3 ± 0.4 kcal/mol; energy change 18.7 ± 0.4 kcal/mol  (loss of hydrogen fluoride)


Start: C[C@H]1[C@H](O)O[SiH2][C@H]1C
→ C[C@@H](C=O)[C@H](C)[SiH2]O: barrier 39.2 ± 0.6 kcal/mol; energy change 1.4 ± 0.6 kcal/mol
→ C[C@@H](C(=O)O)[C@H](C)[SiH3]: barrier 68.6 ± 0.6 kcal/mol; energy change 19.1 ± 0.6 kcal/mol
→ CC1=CO[SiH2]C1C.O: barrier 69.8 ± 0.6 kcal/mol; energy change 16.7 ± 0.6 kcal/mol  (loss of water)
→ C/C(=C\O)C(C)[SiH2]O: barrier 71.3 ± 0.6 kcal/mol; energy change 9.6 ± 0.6 kcal/mol
→ CCC(C)[SiH2]OC=O: barrier 86.0 ± 0.6 kcal/mol; energy change -4.5 ± 0.6 kcal/mol


Start: C#C[C@](C)(Br)[C@@H](C)NC
→ Br.C#CC(=C)C(C)NC: barrier 47.4 ± 0.6 kcal/mol; energy change 17.8 ± 0.7 kcal/mol  (loss of hydrogen bromide)
→ Br.C#C/C(C)=C(/C)NC: barrier 47.4 ± 0.6 kcal/mol; energy change 9.9 ± 0.7 kcal/mol  (loss of hydrogen bromide)
→ C[C@H]1N(C)C[C-]2[Br+][C@@]21C: barrier 77.7 ± 2.1 kcal/mol; energy change 35.7 ± 0.6 kcal/mol
→ C#CC(C)Br.C/C=N/C: barrier 97.3 ± 0.6 kcal/mol; energy change 17.2 ± 0.6 kcal/mol


Start: N/C=C/SC=O
→ NC(C=O)C=S: barrier 47.1 ± 0.4 kcal/mol; energy change 9.9 ± 0.4 kcal/mol  ([1,3] shift of a group)
→ N=C[CH-]/[S+]=C\O: barrier 59.8 ± 0.4 kcal/mol; energy change 45.7 ± 0.4 kcal/mol  ([1,6] hydrogen shift)
→ N/C=C/S.[C-]#[O+]: barrier 60.7 ± 2.1 kcal/mol; energy change 6.4 ± 0.4 kcal/mol  (loss of carbon monoxide)
→ N=CCSC=O: barrier 62.1 ± 0.4 kcal/mol; energy change -0.9 ± 0.4 kcal/mol  ([1,3] hydrogen shift)
→ N/C=C/OC=S: barrier 63.4 ± 0.4 kcal/mol; energy change 14.5 ± 0.4 kcal/mol  ([1,3] shift of a group)


Start: O=C1CCN=NC1=O
→ C=C=O.C=NN=C=O: barrier 52.9 ± 0.6 kcal/mol; energy change 15.1 ± 0.6 kcal/mol  (retro-[4+2] cycloaddition)
→ O=C1CC=[NH+]N=C1[O-]: barrier 53.2 ± 0.6 kcal/mol; energy change -3.0 ± 0.6 kcal/mol  ([1,2] hydrogen shift)
→ O=C1N=[NH+]CC=C1[O-]: barrier 59.6 ± 0.6 kcal/mol; energy change 28.8 ± 2.1 kcal/mol  (hydrogen shift)
→ O=C1N2N=CCC12O: barrier 62.0 ± 0.6 kcal/mol; energy change 16.6 ± 0.6 kcal/mol
→ O=C1N=NCC=C1O: barrier 69.2 ± 0.6 kcal/mol; energy change -6.5 ± 0.6 kcal/mol  ([1,3] hydrogen shift)
→ O=C1CC=NN=C1O: barrier 73.5 ± 0.7 kcal/mol; energy change -12.0 ± 0.6 kcal/mol  ([1,5] hydrogen shift)
→ C=C/N=N\C(=O)C=O: barrier 75.0 ± 0.6 kcal/mol; energy change 20.2 ± 0.6 kcal/mol


Start: C#CCCCBr
→ Br.C#CCC=C: barrier 60.6 ± 0.5 kcal/mol; energy change 22.4 ± 0.5 kcal/mol  (loss of hydrogen bromide)
→ C=C=C.C=CBr: barrier 61.5 ± 0.4 kcal/mol; energy change 27.8 ± 0.4 kcal/mol
→ C=C.C=C=CBr: barrier 72.1 ± 2.0 kcal/mol; energy change 30.1 ± 0.4 kcal/mol  (loss of ethylene)
→ C#CC=C.CBr: barrier 96.2 ± 2.0 kcal/mol; energy change 24.6 ± 0.4 kcal/mol  (loss of bromomethane)
→ C=C1CC1CBr: barrier 101.7 ± 0.5 kcal/mol; energy change 5.1 ± 0.4 kcal/mol


Start: FC1(C#CC=S)CO1
→ C=[O+]C(F)=C=C=C[S-]: barrier 46.8 ± 2.1 kcal/mol; energy change 35.7 ± 2.1 kcal/mol  (ring opening)
→ FC1=C=C=CSOC1: barrier 56.4 ± 0.7 kcal/mol; energy change 18.4 ± 0.6 kcal/mol  ([1,5] shift of a group)
→ FC1=C=C(C=S)OC1: barrier 60.2 ± 0.6 kcal/mol; energy change 9.7 ± 0.6 kcal/mol  ([1,3] shift of a group)
→ OCC(F)=C=C=C=S: barrier 64.4 ± 0.6 kcal/mol; energy change -3.4 ± 0.6 kcal/mol
→ FC(=C=C1CO1)C=S: barrier 64.6 ± 0.6 kcal/mol; energy change 10.5 ± 0.6 kcal/mol  ([1,3] shift of a group)
→ FSC=C=C=C1CO1: barrier 72.4 ± 0.6 kcal/mol; energy change 29.9 ± 0.6 kcal/mol  ([1,5] shift of a group)


Start: COC1=CCC=N1
→ COC1=NCC=C1: barrier 24.9 ± 0.5 kcal/mol; energy change -8.8 ± 0.5 kcal/mol  ([1,5] hydrogen shift)
→ COC1=NC=CC1: barrier 29.9 ± 0.5 kcal/mol; energy change -6.9 ± 0.5 kcal/mol  ([1,5] hydrogen shift)
→ C[N+]1=CCC=C1[O-]: barrier 69.5 ± 0.5 kcal/mol; energy change 4.8 ± 0.5 kcal/mol  ([1,3] shift of a group)


Start: SC1CNSC1.SSCBr
→ NSCC(S)CSSCBr: barrier 57.8 ± 2.1 kcal/mol; energy change -13.4 ± 0.7 kcal/mol


Start: [SiH3]CCC(Br)c1ccco1
→ Br.[SiH3]C/C=C/c1ccco1: barrier 44.0 ± 0.7 kcal/mol; energy change 15.5 ± 0.7 kcal/mol  (loss of hydrogen bromide)
→ O=C/C=C\C=C(/Br)CC[SiH3]: barrier 81.3 ± 0.7 kcal/mol; energy change 15.8 ± 0.7 kcal/mol
→ [SiH3]C[C@H]1[C@H](Br)[C@@]12C=CCO2: barrier 82.6 ± 0.7 kcal/mol; energy change 32.3 ± 0.7 kcal/mol
→ [SiH3]CC/C(Br)=C1/C=CCO1: barrier 86.7 ± 0.7 kcal/mol; energy change 14.0 ± 0.7 kcal/mol  ([1,5] hydrogen shift)
→ O=C/C=C\[C@H]1[SiH2]CC[C@@H]1Br: barrier 88.8 ± 0.7 kcal/mol; energy change -4.7 ± 0.7 kcal/mol
→ [SiH3]CC/C(Br)=C1\C=CCO1: barrier 90.3 ± 0.7 kcal/mol; energy change 14.7 ± 0.7 kcal/mol  ([1,5] hydrogen shift)


Start: C=C=C=CC#CC1=NCC1
→ C=C=C=CC#CC(=C)N=C: barrier 35.9 ± 0.7 kcal/mol; energy change -4.0 ± 0.7 kcal/mol  (ring opening)
→ C=C=C1C=C=C=C2CCN12: barrier 52.8 ± 0.8 kcal/mol; energy change 27.2 ± 0.7 kcal/mol  (ring closure (ring of 6))
→ C1=CC#CCC=1C1=NCC1: barrier 54.2 ± 0.7 kcal/mol; energy change 43.6 ± 0.7 kcal/mol  (ring closure (ring of 6))


Start: COC(=O)CCC(Br)C(C)C
→ Br.COC(=O)CCC=C(C)C: barrier 53.2 ± 0.8 kcal/mol; energy change 20.3 ± 0.8 kcal/mol  (loss of hydrogen bromide)
→ C=CC(=O)OC.CC(C)CBr: barrier 92.5 ± 2.2 kcal/mol; energy change 25.0 ± 0.8 kcal/mol
→ C=O.CC(C)C(Br)CC[C]O: barrier 107.7 ± 0.8 kcal/mol; energy change 90.3 ± 0.8 kcal/mol  (loss of formaldehyde)